Easiest reactions found, calculated (gas phase, no zero-point energy; products apart)

From O=C1C2OP12
1. O=C=PC=O; ΔE -33 ± 1 kcal/mol; Ea = 23 ± 2 kcal/mol
2. O=C=CP=O; ΔE -50 ± 1 kcal/mol; Ea = 30 ± 2 kcal/mol

From CC(C)(N)CC=N
1. C=CN.CC(C)=N; ΔE +18 ± 1 kcal/mol; Ea = 41 ± 1 kcal/mol
2. CC1(C)CC(N)N1; ΔE +7 ± 1 kcal/mol; Ea = 61 ± 1 kcal/mol
3. CC(C)=CC=N.N; ΔE +12 ± 1 kcal/mol; Ea = 64 ± 1 kcal/mol
4. CC(C)(N)/C=C/N; ΔE +2 ± 1 kcal/mol; Ea = 67 ± 1 kcal/mol
5. C.CC(=N)CC=N; ΔE +14 ± 1 kcal/mol; Ea = 102 ± 1 kcal/mol
6. C#N.CC(C)(C)N; ΔE +8 ± 1 kcal/mol; Ea = 103 ± 1 kcal/mol